Loss of ethylene: 12 computed examples (gas phase, no zero-point energy; products apart; closed-shell steps only; machine-learned potential)

(reaction energy, barrier; kJ/mol)
CCOC#COC#N → C=C.N#COC=C=O: -69 ± 3, 130 ± 3
CCOC#CC(C)(C)C(C)=N → C=C.CC(=N)C(C)(C)C=C=O: -44 ± 3, 142 ± 3
CCSC#CC(C)Cl → C=C.CC(Cl)C=C=S: 55 ± 2, 173 ± 2
C=CC/C(=C/C)OCC → C=C.C=CCC(=O)CC: 22 ± 2, 190 ± 2
CCN(O)C#CC(C)O → C=C.CC(O)C=C=NO: 31 ± 3, 205 ± 3
CCOC1C=N1 → C=C.N=CC=O: -41 ± 2, 212 ± 2
CCC(C)=C=C(C)N → C=C.CC#CC(C)N: 128 ± 2, 256 ± 2
C=C(OCF)C(CC)CS → C/C(=C/CS)OCF.C=C: 124 ± 3, 260 ± 3
CC[C@@H]1C[C@H](O)C=C1C → C=C.CC1=CCC(O)C1: 112 ± 2, 263 ± 2
CCOSC(C)=S → C=C.CC(=S)SO: 60 ± 2, 263 ± 2
CCN(C)C[C@@](C)(O)[C@H](C)F → C=C.CNC[C@@](C)(O)[C@H](C)F: 87 ± 3, 299 ± 3
C=C(CF)CC(C)CCC → C=C.C=C(CF)CC(C)C: 106 ± 3, 403 ± 9